Addition, calculated (gas phase, electronic energies; relative to separate molecules; closed-shell steps only)

barrier, reaction energy in kcal/mol
CCOCN=O.OCC(O)P | CCOC[NH+]([O-])PC(O)CO | 24.6 ± 2.2 | -18.7 ± 0.8
CC1=NCC1.SCO/C=N\S | CC1=CCN1C(NS)OCS | 40.2 ± 0.8 | -5.6 ± 0.8
CC1=NCC1.SCO/C=N\S | C=C1CCN1C(NS)OCS | 35.4 ± 0.8 | -10.8 ± 0.8
C1=NC2PN2C1.CO/C=C\[SiH3] | CO[C@@H](C[SiH3])[C@@H]1CN2PC2=N1 | 52.0 ± 0.8 | -0.3 ± 0.8
F[C@@]12C[C@@H]1[C@H]2Cl.O=C(O)C1=CN1 | OC(O)=C1N[C@@H]1[C@@H]1[C@@H]2[C@@H](Cl)[C@@]21F | 57.3 ± 0.8 | -24.8 ± 0.8
C=CO[SiH3].CC1C=C(S)C1 | C[C@@H]1CC(=S)[C@H]1CCO[SiH3] | 28.2 ± 0.7 | -30.6 ± 0.7
C=C1[C@@H](N)[C@H]1O.O=c1ncoo1 | C=C1[C@@H](N[C@@]2(O)N=COO2)[C@H]1O | 36.1 ± 0.9 | -1.8 ± 0.8
C=C(O)C(C)=S.N#CSB1SS1 | CC(=S)C(=O)C/N=C/SB1SS1 | 42.4 ± 0.9 | -7.9 ± 0.8
C=NCC(=C)O.FC1C=C(Cl)S1 | C=NCC(=O)C[C@@]1(Cl)C[C@H](F)S1 | 26.4 ± 0.8 | -40.3 ± 0.8
C=C1[C@@H]2S[C@]12Br.C[C@@H]1C(=S)[C@@H]1Br | C[C@H]1C(Br)=C1S[C@@]1(C)[C@@H]2S[C@@]21Br | 35.5 ± 0.9 | -21.3 ± 0.8